Calculated barriers for different R in [R]C=CC(C)=O with phosphine (addition) (gas phase, no zero-point energy; relative to separate molecules; lowest routes found; from a machine-learned potential)

R = 4-methoxyphenyl: COc1ccc(/C=C/C(C)=O)cc1.P → COc1ccc(C(P)CC(C)=O)cc1

| R | barrier (kcal/mol) | reaction energy (kcal/mol) |
|---|---|---|
| 2-hydroxyethyl | 40.1 ± 0.6 | -22.4 ± 0.6 |
| ethyl | 40.8 ± 0.6 | -20.9 ± 0.6 |
| 4-methoxyphenyl | 41.5 ± 2.2 | -18.7 ± 1.0 |
| acetamido | 45.7 ± 0.7 | -17.8 ± 0.7 |
| tert-butyl | 47.1 ± 0.7 | -19.3 ± 0.7 |
| carboxymethyl | 48.7 ± 0.7 | -22.3 ± 0.7 |